Computed reactions, easiest found (electronic energies, gas phase; products apart; machine-learned potential)

C=C(O)C1C=CO1

| product | barrier (kJ/mol) | reaction energy (kJ/mol) | kind |
|---|---|---|---|
| C=C(O)/C=C\C=O | 103 ± 1 | -125 ± 1 | ring opening |
| O=CCC1CC1=O | 182 ± 1 | -40 ± 1 |  |
| C1=COC1.C=C=O | 235 ± 1 | 81 ± 1 | loss of ketene |
| C#C.C=C(O)C=O | 263 ± 9 | 44 ± 1 | retro-[2+2] cycloaddition |
| O[C@@]12C[C@H]3O[C@@H]1[C@H]32 | 267 ± 2 | 97 ± 1 |  |


C[C@@H](F)[C@]1(C)C=CC1

| product | barrier (kJ/mol) | reaction energy (kJ/mol) | kind |
|---|---|---|---|
| C=C/C=C(\C)C(C)F | 162 ± 2 | -43 ± 2 | ring opening |
| C=C/C=C(/C)C(C)F | 163 ± 3 | -42 ± 2 | ring opening |
| C[C@@H]1C=CC[C@]1(C)F | 297 ± 2 | -111 ± 2 |  |
| CC1=CC=C1.CCF | 400 ± 9 | 252 ± 2 |  |